Computed reactions, easiest found (gas phase, electronic energies; products apart; closed-shell steps only)

Start: CN(O)OOCCO
→ C=NOOCCO.O: Ea = 2.09 ± 0.02 eV; reaction energy -0.73 ± 0.02 eV  (loss of water)
→ CN=O.OCCOO: Ea = 2.29 ± 0.03 eV; reaction energy +0.13 ± 0.03 eV
Start: N#CC1(O)C=CC1
→ C=C/C=C(/O)C#N: Ea = 1.16 ± 0.02 eV; reaction energy -0.64 ± 0.02 eV  (ring opening)
→ C=C/C=C(\O)C#N: Ea = 1.71 ± 0.02 eV; reaction energy -0.65 ± 0.02 eV  (ring opening)
→ O=C1C=CC1.[C-]#[NH+]: Ea = 2.46 ± 0.02 eV; reaction energy +1.07 ± 0.02 eV
→ C=CCC(=O)C#N: Ea = 2.67 ± 0.09 eV; reaction energy -0.66 ± 0.02 eV
→ N#C[C@]12CC[C@H]1O2: Ea = 3.35 ± 0.02 eV; reaction energy +0.41 ± 0.02 eV
→ C/C=C\C(=O)C#N: Ea = 3.42 ± 0.02 eV; reaction energy -0.80 ± 0.02 eV
Start: CC(C)(N)OCN
→ CC(C)=N.NCO: Ea = 2.21 ± 0.02 eV; reaction energy +0.59 ± 0.02 eV
→ C=C(C)N.NCO: Ea = 2.40 ± 0.02 eV; reaction energy +0.76 ± 0.02 eV
→ C=N.CC(C)(N)O: Ea = 2.52 ± 0.02 eV; reaction energy +0.72 ± 0.02 eV
→ CC(C)=O.NCN: Ea = 2.55 ± 0.02 eV; reaction energy +0.36 ± 0.02 eV  (loss of acetone)
→ C.CC(=N)OCN: Ea = 4.03 ± 0.02 eV; reaction energy +0.17 ± 0.02 eV  (loss of methane)
Start: COC(F)=C=CCCN
→ C=C/C=C(/F)OC.C=N: Ea = 1.84 ± 0.03 eV; reaction energy +0.12 ± 0.03 eV
→ C=C/C=C(\F)OC.C=N: Ea = 2.05 ± 0.03 eV; reaction energy +0.17 ± 0.03 eV
→ C=O.NCCCC#CF: Ea = 2.58 ± 0.03 eV; reaction energy +1.22 ± 0.03 eV  (loss of formaldehyde)
Start: COP(C)(=O)OCB(O)O
→ COP1(C)(O)OCB(O)O1: Ea = 1.18 ± 0.03 eV; reaction energy +0.65 ± 0.03 eV
→ COP1(C)(OB(O)O)CO1: Ea = 1.88 ± 0.03 eV; reaction energy +1.22 ± 0.03 eV
→ COP(C)(=O)OB(O)CO: Ea = 3.05 ± 0.03 eV; reaction energy +0.49 ± 0.03 eV
→ CP1(O)(OCB(O)O)CO1: Ea = 3.21 ± 0.03 eV; reaction energy +2.33 ± 0.03 eV
→ C=P(O)(OC)OCB(O)O: Ea = 3.30 ± 0.03 eV; reaction energy +2.17 ± 0.03 eV  ([1,3] hydrogen shift)
→ COP(C)(=O)OC.O=BO: Ea = 3.52 ± 0.03 eV; reaction energy +1.34 ± 0.03 eV
Start: NC1=CC(=O)SC1
→ NC(C=S)C=C=O: Ea = 2.77 ± 0.02 eV; reaction energy +1.92 ± 0.02 eV
→ N/C(C=C=O)=C/S: Ea = 2.90 ± 0.02 eV; reaction energy +1.55 ± 0.02 eV
→ N=C1CSC(=O)C1: Ea = 3.10 ± 0.02 eV; reaction energy +0.36 ± 0.02 eV  ([1,3] hydrogen shift)
→ NC1=C=C(O)SC1: Ea = 3.21 ± 0.02 eV; reaction energy +2.22 ± 0.02 eV  ([1,3] hydrogen shift)